Loss of ethanol, calculated barrier (gas phase, electronic energies; closed-shell steps only; from a machine-learned potential)

barrier in kcal/mol
- C=C(CN)CCOCC → C=CC(=C)CN.CCO: 68.8 ± 0.6
- CCOC(O)(Br)C(C)(C)CC → CCC(C)(C)C(=O)Br.CCO: 43.6 ± 0.8
- CCO/C(O)=C(\C)O → CC(O)=C=O.CCO: 47.1 ± 0.4
- C[C@@H](O)[C@@H](S)CN1CCNS1 → CCO.S=CCN1CCNS1: 81.8 ± 0.8
- CCOC(O)(S)N1CCC1 → CCO.O=C(S)N1CCC1: 38.1 ± 0.7